Easiest reactions found, calculated (gas phase, electronic energies; products apart; ±3 kJ/mol)

{
  "reactant": "C#CC1(Cl)CC=C1OC=C",
  "reactions_kj_mol": [
    {
      "product": "C#C/C(Cl)=C(\\C=C)OC=C",
      "barrier": 138,
      "reaction_energy": -40,
      "type": "ring opening"
    },
    {
      "product": "C#C.C#CC1(Cl)CCC1=O",
      "barrier": 248,
      "reaction_energy": 75,
      "type": "loss of acetylene"
    },
    {
      "product": "C#C[C@@]1(Cl)C=C[C@]12O[C@@H]2C",
      "barrier": 327,
      "reaction_energy": 16
    }
  ]
}